Computed activation energies (gas phase, no zero-point energy; closed-shell steps only; machine-learned potential)

Reactant: NN1SPC2=C1CN2
Product: N/N=C1\CNC1=[PH]=S
Barrier: 52 ± 2 kJ/mol

Reactant: NN1SPC2=C1CN2
Product: N/N=C1/CNC1=[PH]=S
Barrier: 78 ± 9 kJ/mol

Reactant: NN1SPC2=C1CN2
Product: N/N=C1\CNC12PS2
Barrier: 95 ± 9 kJ/mol

Reactant: NN1SPC2=C1CN2
Product: C=C1C(=N)PSN1N
Barrier: 142 ± 2 kJ/mol

Reactant: CS[C@H]1[C@H](C)N2CC1(N)C2
Product: C=N[C@@H](C)[C@H](SC)C(=C)N
Barrier: 214 ± 9 kJ/mol

Reactant: CS[C@H]1[C@H](C)N2CC1(N)C2
Product: CS[C@H]1[C@@H]2CN2C[C@@]1(C)N
Barrier: 296 ± 9 kJ/mol

Reactant: CS[C@H]1[C@H](C)N2CC1(N)C2
Product: CS[C@@H]1C(=N)CN(C)[C@H]1C
Barrier: 355 ± 3 kJ/mol

Reactant: CS[C@H]1[C@H](C)N2CC1(N)C2
Product: CSCC(C)N1CC(=N)C1
Barrier: 387 ± 3 kJ/mol

Reactant: C[C@H]([C@H]1CO1)N1CS1
Product: C/C(=C\CO)N1CS1
Barrier: 277 ± 2 kJ/mol

Reactant: C[C@H]([C@H]1CO1)N1CS1
Product: C=N[C@H](C)[C@@]1(S)CO1
Barrier: 297 ± 9 kJ/mol

Reactant: C=C(C(=N)NSC)N(C)S
Product: C=C(C(=N)N)N(C)S.C=S
Barrier: 162 ± 3 kJ/mol

Reactant: C=C(C(=N)NSC)N(C)S
Product: CS/N=C([NH-])/C(C)=[N+](/C)S
Barrier: 183 ± 3 kJ/mol

Reactant: C=C(C(=N)NSC)N(C)S
Product: CSN1CC(N(C)S)C1=N
Barrier: 317 ± 9 kJ/mol

Reactant: CC(=O)C(C=[N+](C)C)CCO
Product: CC(=O)[N+](C)(C)/C=C\CCO
Barrier: 230 ± 3 kJ/mol

Reactant: C=C/C(O)=C/CC(C)=S
Product: C=CC(=O)[C@H]1C[C@@]1(C)S
Barrier: 80 ± 3 kJ/mol

Reactant: C=C/C(O)=C/CC(C)=S
Product: C[C@]12C[C@@H]1C(O)=CCS2
Barrier: 159 ± 3 kJ/mol

Reactant: C=C/C(O)=C/CC(C)=S
Product: C=CC(=O)C=C.CC=S
Barrier: 255 ± 3 kJ/mol

Reactant: C=C/C(O)=C/CC(C)=S
Product: C=CC(=O)CCC(C)=S
Barrier: 267 ± 3 kJ/mol

Reactant: C=C/C(O)=C/CC(C)=S
Product: C/C=C(O)\C=C\C(C)=S
Barrier: 323 ± 3 kJ/mol

Reactant: C=C/C(O)=C/CC(C)=S
Product: C=C=S.C=CC(O)C=C
Barrier: 340 ± 3 kJ/mol

Reactant: C=C=CC1C(N=O)=C2C=NN21
Product: C=C=C/C=C(/N=O)C1=CN=N1
Barrier: 79 ± 9 kJ/mol

Reactant: C=C=CC1C(N=O)=C2C=NN21
Product: C=C=CC1=C(N=O)C2=CNN21
Barrier: 180 ± 9 kJ/mol

Reactant: C=C=CC1C(N=O)=C2C=NN21
Product: C=C=C=C/C(N=O)=C1/CN=N1
Barrier: 254 ± 9 kJ/mol

Reactant: C=C1CC=C(O)C(=O)C1
Product: C=C1C[C@H]2C(=O)[C@@]2(O)C1
Barrier: 171 ± 2 kJ/mol

Reactant: C=C1CC=C(O)C(=O)C1
Product: O=C1C[C@H]2C[C@H]2C=C1O
Barrier: 284 ± 9 kJ/mol

Reactant: C=C1CC=C(O)C(=O)C1
Product: C[C@]12CC(=O)C(=O)[C@H]1C2
Barrier: 316 ± 2 kJ/mol

Reactant: C=C1CC=C(O)C(=O)C1
Product: C=C1C=C(O)C(=O)CC1
Barrier: 332 ± 2 kJ/mol

Reactant: CC1=C(C)C(C)(F)C=N1
Product: CC1=NC(F)C(C)=C1C
Barrier: 167 ± 3 kJ/mol

Reactant: CC1=C(C)C(C)(F)C=N1
Product: CC1=NC(C)C(F)=C1C
Barrier: 174 ± 3 kJ/mol

Reactant: CC1=C(C)C(C)(F)C=N1
Product: CC1=NC=C(F)C1(C)C
Barrier: 204 ± 3 kJ/mol

Reactant: CC1=C(C)C(C)(F)C=N1
Product: CC1=CN=C(C)C1(C)F
Barrier: 245 ± 9 kJ/mol

Reactant: CC1=C(C)C(C)(F)C=N1
Product: C=C1C=NC(C)=C1C.F
Barrier: 246 ± 3 kJ/mol

Reactant: CC1=C(C)C(C)(F)C=N1
Product: CC1=NC[C@]2(F)C[C@]12C
Barrier: 281 ± 3 kJ/mol

Reactant: CC1=C(C)C(C)(F)C=N1
Product: CC1=N[C@H]2C[C@@]2(F)[C@@H]1C
Barrier: 283 ± 3 kJ/mol

Reactant: CC1=C(C)C(C)(F)C=N1
Product: C=C1C(C)=NCC1(C)F
Barrier: 323 ± 3 kJ/mol

Reactant: C#C/N=C1/NC(C)S1
Product: C#C/N=C([S-])/[NH+]=C/C
Barrier: 125 ± 2 kJ/mol

Reactant: C#C/N=C1/NC(C)S1
Product: C#C/N=C([S-])/[NH+]=C\C
Barrier: 151 ± 2 kJ/mol

Reactant: C#C/N=C1/NC(C)S1
Product: C#CN=C=N.CC=S
Barrier: 227 ± 2 kJ/mol

Reactant: C=NOC(C)(CC)C(=C)C
Product: CC/C(C)=C(/C)CCN=O
Barrier: 152 ± 3 kJ/mol

Reactant: C=NOC(C)(CC)C(=C)C
Product: C=C(C)C(=C)CC.CN=O
Barrier: 244 ± 3 kJ/mol

Reactant: O[C@H]1OCO[C@@]1(O)Cl
Product: Cl.O=C1OCOC1O
Barrier: 75 ± 2 kJ/mol

Reactant: O[C@H]1OCO[C@@]1(O)Cl
Product: O=C(Cl)C(O)OCO
Barrier: 194 ± 2 kJ/mol

Reactant: O[C@H]1OCO[C@@]1(O)Cl
Product: O=CC(O)(Cl)OCO
Barrier: 207 ± 2 kJ/mol